Lowest calculated barriers found (electronic energies, gas phase; reactants and products apart; closed-shell steps only)

reaction, barrier, reaction energy (kcal/mol)
C=NC(C)=C=S.S=c1cc[nH]s1>>CC1=NC[C@H]2C(=S)SN[C@H]2C1=S,21.0 ± 0.8,-41.4 ± 0.8
FP1OC1(F)Br>>O=C(F)P(F)Br,30.9 ± 0.5,-26.1 ± 0.4
FP1OC1(F)Br>>O=C(Br)P(F)F,40.9 ± 0.4,-30.4 ± 0.4
N=NCCCO.OC1C=CC=N1>>OCCCNNC1C=CC(O)=N1,20.8 ± 0.9,-27.5 ± 0.8
N=NCCCO.OC1C=CC=N1>>O.OCCC/N=N/C1C=CC=N1,83.0 ± 0.9,-9.8 ± 0.8
C[C@H]1COCC(=O)[C@H]1F>>C=C(O)[C@@H](F)[C@@H](C)C=O,71.2 ± 0.6,6.6 ± 0.6
C[C@H]1COCC(=O)[C@H]1F>>C[C@H]1COC=C(O)[C@H]1F,73.2 ± 0.6,4.5 ± 0.6
C[C@H]1COCC(=O)[C@H]1F>>C=C(C)C(F)C(=O)CO,78.0 ± 0.6,6.0 ± 0.6
C[C@H]1COCC(=O)[C@H]1F>>C/C(=C/F)COCC=O,84.7 ± 0.6,23.2 ± 0.6
N=C1CC=C1N=C=O>>C=CC(=C=N)N=C=O,41.7 ± 0.6,9.6 ± 0.6
N=C1CC=C1N=C=O>>N#CCC=C=NC=O,57.4 ± 0.6,7.9 ± 0.6
N=C1CC=C1N=C=O>>N=C1CC2C(=O)N=C12,61.4 ± 0.6,48.8 ± 0.6
N=C1CC=C1N=C=O>>OC1=NC2=CCC2=N1,66.3 ± 0.6,24.6 ± 0.6
N=C1CC=C1N=C=O>>C/C=C(\C#N)N=C=O,81.5 ± 0.6,-20.1 ± 0.6
N=C1CC=C1N=C=O>>N#CC/C=C/N=C=O,81.7 ± 0.6,-19.7 ± 0.6
N=C1CC=C1N=C=O>>N=C=C/C=C/N=C=O,88.8 ± 0.7,2.4 ± 0.6
N=C1CC=C1N=C=O>>N=C1C=CC12NC2=O,119.2 ± 0.6,40.9 ± 0.6
C[C@]1(F)[C@H]2CN21>>C=N/C=C(\C)F,37.8 ± 0.4,-22.3 ± 0.4
C[C@]1(F)[C@H]2CN21>>C=C/N=C(/C)F,42.0 ± 0.5,-32.7 ± 0.4
C[C@]1(F)[C@H]2CN21>>CC1(F)[C-]2C[NH+]21,57.2 ± 0.4,43.1 ± 0.4
C[C@]1(F)[C@H]2CN21>>CC1=NCC1F,61.0 ± 0.5,-17.6 ± 0.4